Calculated reactions, lowest barriers found (gas phase, electronic energies; products apart; closed-shell steps only)

reaction, reaction energy, barrier (kJ/mol)
NCCC(=O)CCl>>C=C(O)CCl.C=N  135 ± 2  184 ± 2
NCCC(=O)CCl>>NC/C=C(\O)CCl  21 ± 2  198 ± 2
NCCC(=O)CCl>>OC1(CCl)CCN1  50 ± 2  203 ± 2
NCCC(=O)CCl>>NCC/C(O)=C\Cl  28 ± 2  282 ± 2
NCCC(=O)CCl>>CCl.O=C1CCN1  49 ± 2  345 ± 2
CC(=O)Cl>>C=C=O.Cl  118 ± 1  197 ± 1
CC(=O)Cl>>C=C(O)Cl  86 ± 1  323 ± 1
CC(=O)Cl>>CCl.[C-]#[O+]  56 ± 1  373 ± 1
CC(=O)Cl>>O=CCCl  66 ± 1  374 ± 1
CC(=O)Cl>>ClC1CO1  154 ± 1  398 ± 9
C#CC(=O)CC=C>>C=CCC=C=C=O  4 ± 1  126 ± 2
C#CC(=O)CC=C>>C=C=C.C=C=C=O  166 ± 1  268 ± 1
C#CC(=O)CC=C>>C=CC1C(=C)C1=O  71 ± 1  303 ± 8
C#CC(=O)CC=C>>C=C1C=CCC1=O  -171 ± 1  318 ± 1
O=C([SiH3])C[SiH3]>>C=C([SiH3])O[SiH3]  -59 ± 2  119 ± 2
O=C([SiH3])C[SiH3]>>[OH+]=C([SiH3])C[SiH2-]  146 ± 2  220 ± 2
O=C([SiH3])C[SiH3]>>OC(=[SiH2])C[SiH3]  114 ± 1  236 ± 2
O=C([SiH3])C[SiH3]>>C=C=O.[SiH3][SiH3]  103 ± 2  243 ± 2
O=C([SiH3])C[SiH3]>>O/C([SiH3])=C\[SiH3]  16 ± 1  245 ± 2
O=C([SiH3])C[SiH3]>>C=[SiH2].O=C[SiH3]  215 ± 1  259 ± 2
CC(=O)OCC(=O)c1ccco1>>CC1(O)OC=C(c2ccco2)O1  68 ± 2  198 ± 2
CC(=O)OCC(=O)c1ccco1>>C=C1OCC(=O)[C@@H]2OC=C[C@H]2O1  203 ± 2  335 ± 2
CC(=O)OCC(=O)c1ccco1>>CC(=O)OCC(=O)C=C=CC=O  134 ± 2  381 ± 2
CC(=O)OCC(=O)c1ccco1>>C[C]O.O=CC(=O)c1ccco1  357 ± 2  428 ± 2
O=C(COC(F)(F)F)c1ccco1>>O=CC=C=CC(=O)COC(F)(F)F  128 ± 4  385 ± 4
O=C(COC(F)(F)F)c1ccco1>>C=C=CC(=O)C(=O)COC(F)(F)F  134 ± 4  423 ± 4
O=C(COC(F)(F)F)c1ccco1>>O=CCC#CC(=O)COC(F)(F)F  155 ± 4  438 ± 4